Computed reactions, easiest found (electronic energies, gas phase; reactants and products apart; closed-shell steps only; from a machine-learned potential)

From C=C1[C@H](CC#N)[C@@H]1O

| product | barrier (kJ/mol) | reaction energy (kJ/mol) | kind |
|---|---|---|---|
| C/C(C=O)=C\CC#N | 132 ± 9 | -139 ± 2 |  |
| C=C=NCC1=CC1O | 254 ± 2 | 166 ± 2 | [3,3] sigmatropic shift |
| C=C1[C@@H]2CC(=N)O[C@H]12 | 266 ± 2 | -9 ± 2 |  |
| C=CC(O)/C=C/C#N | 274 ± 2 | -79 ± 2 |  |
| C=CC(C=O)CC#N | 304 ± 2 | -116 ± 2 |  |

From ClC=C=C1CN1.ON1[C@H]2C[C@H]21

| product | barrier (kJ/mol) | reaction energy (kJ/mol) | kind |
|---|---|---|---|
| Cl/C=C(\ON1[C@H]2C[C@H]21)[C@H]1CN1 | 224 ± 4 | -171 ± 3 | addition |

From CC[C@H]1N[C@@H]1N

| product | barrier (kJ/mol) | reaction energy (kJ/mol) | kind |
|---|---|---|---|
| CCC(N)C=N | 207 ± 2 | -54 ± 2 |  |
| CCC1C=N1.N | 251 ± 2 | 108 ± 2 | loss of ammonia |
| CCC/N=C/N | 274 ± 2 | -79 ± 2 |  |
| CCC(=N)C=N.[H][H] | 299 ± 2 | 57 ± 2 | loss of hydrogen |